Isomers, calculated energies in kcal/mol (electronic energies, gas phase; best shapes found; ±0.6 kcal/mol)

C/C(CCC(O)=S)=[NH+]\[O-]  0
CCC(C)(N=O)C(=O)S  6
C[C@]1(N=O)CC[C@@]1(O)S  24